Calculated relative energies of isomers, kcal/mol (gas phase, no zero-point energy; best shapes found; from a machine-learned potential)

C=CCC(=C)CO < C=CCC1COC1 < C=CC[C-]1C[OH+]C1
0.0, 11.8 ± 0.3, 98.5 ± 0.3

N=C=NCBC1=CCN=C=C1 < N#CN1C[BH-]1C1=CC[N+]#CC1 < N=C=NC/[BH-]=C1/C=C[N+]#CC1 < N#C[N-]CBC1=CC[N+]#CC1
0.0, 0.6 ± 0.8, 3.6 ± 2.1, 15.1 ± 2.1

CN1[C]C(N)SC1=O < CN(C#CN)C(=O)S < CN(C#CN)C(O)=S
0.0, 6.2 ± 0.6, 10.4 ± 0.6

C=C(S)C(=S)C(C)=C=CBr < CC(=S)/C(S)=C(\C)C#CBr < C=C(S)/C(S)=C(\C)C#CBr < C=C(C#CBr)/C(S)=C(\C)S < C/C(S)=C1\SC1(C)C#CBr < C/C(=C\[C]Br)C1=C(S)CS1
0.0, 6.4 ± 0.7, 9.0 ± 0.7, 10.3 ± 0.7, 14.9 ± 0.7, 36.5 ± 2.1

O=C1CC2(CCNC2)CO1 < OC1=CC2(CCNC2)CO1 < O=C=CC1(CO)CCNC1 < OCC12C=C(O)N(CC1)C2
0.0, 23.4 ± 0.7, 30.4 ± 0.7, 33.9 ± 0.7

C#CC[Si]1(S)CCOCC1 < C#CC[Si@@]1(S)CCO[C@@H]1C < OCC[Si]1(S)C=C=CCC1 < C#CC[Si](S)(C=C)CCO < C[C@@H]1C=C=C[Si@@]1(S)CCO < C[C@@H]1C=C=C[Si@]1(S)CCO < C=C=CC/C=[Si](\S)CCO
0.0, 5.6 ± 0.7, 7.0 ± 0.7, 11.3 ± 0.7, 28.7 ± 0.7, 30.7 ± 0.7, 41.9 ± 0.7